Addition: 25 computed examples (gas phase, no zero-point energy; relative to separate molecules; closed-shell steps only; from a machine-learned potential)

(barrier, reaction energy; kcal/mol)
CC(C)=CN=S.O/N=C/S | CC(C)=C/N=[SH]\S/C=N/O | 13.7 ± 2.1 | +0.2 ± 2.1
CC(C)=C=CO.ClC12CN1NS2 | CC(C)(/C=C\O)N1SC2(Cl)CN12 | 62.4 ± 0.9 | -34.9 ± 0.8
C=C(C)CC#N.[CH2-][S+](C)C | C[C-](CC#N)CC[S+](C)C | 28.1 ± 0.8 | +25.4 ± 0.8
FC(S)C(=S)Cl.O=NC1=COC1 | ON(SC(F)C(=S)Cl)C1=COC1 | 27.4 ± 2.2 | -10.4 ± 0.9
FC(S)C(=S)Cl.O=NC1=COC1 | O=N[C@@H]1CO[C@H]1S[C@H](F)C(=S)Cl | 39.8 ± 0.9 | -22.5 ± 0.9
O=C1CPC1F.S/C=C1/NP1 | F[C@@H]1PC=C1O[C@H](S)[C@@H]1NP1 | 36.0 ± 0.8 | -12.7 ± 0.8
CC1C=NN=C1.O=C1C=C1CO | OCC1(CC2C=NN=C2)C=C1O | 70.2 ± 0.8 | -8.4 ± 0.8
C/C(Cl)=N/CN.NC1=C(N)OC1 | C[C@@](Cl)(NCN)[C@]1(N)OCC1=N | 30.8 ± 0.9 | -28.7 ± 0.8
CCCC(=O)F.CSC1=N[SiH2]1 | CCCC(O)(F)N1[SiH]=C1SC | 40.2 ± 0.8 | +10.2 ± 0.8
C/C(=C\S)CCl.CC1C(O)=C1S | C[C@@H]1C(S)=C1O[C@@](C)(CS)CCl | 45.0 ± 0.8 | -16.0 ± 0.9
CC1=CC(S)=CO1.O/N=C1\NOP1 | CC1(P2ON/C2=N\O)CC(S)=CO1 | 30.3 ± 0.9 | -14.0 ± 0.9
NC(F)=C=CO.OC[S+]1[BH2-]C1Cl | N/C(F)=C/C(O)C(O)[S+]1[BH2-]C1Cl | 80.4 ± 0.9 | -41.3 ± 0.8
CN1C=NCN1.O=N[C@@H]1[C@H]2O[C@@H]12 | CN1NCN[C@@H]1O/N=C1/[C@H]2O[C@@H]12 | 22.3 ± 0.9 | -13.8 ± 0.8
C=C/C=C\Cl.CP1=CC=1[SiH3] | C[C@@H](/C=C\Cl)[C@H]1C(=[SiH2])P1C | 34.5 ± 0.7 | -12.9 ± 0.7
C=C(N)COP.O=C=C1SC1Cl | NC(COP)CC(=O)C1=C(Cl)S1 | 33.7 ± 0.9 | -7.8 ± 0.9
NN1CC=C1F.PCC1C=C1 | NN1C=C[C@@]1(F)[C@@H]1C[C@H]1CP | 27.9 ± 0.8 | -56.8 ± 0.8
CC(=O)NCF.ONC1CCC1 | CC(O)(NCF)N(O)C1CCC1 | 38.0 ± 0.8 | +0.8 ± 0.8
CNC(=N)OO.OCC(=S)CO | CNC(N)(OO)OCC(=S)CO | 35.4 ± 0.8 | -6.8 ± 0.9
BrC1=COPS1.NSCCC=O | O=CCCSNC1(Br)COPS1 | 59.7 ± 0.8 | -21.5 ± 0.8
C/C=N/NCF.CCC(O)=S | C/C=N/N(CF)C(O)(S)CC | 31.8 ± 0.8 | -4.2 ± 0.8
C[C@@]1(O)O[C@H]1S.O=C1CC=C1F | C[C@@]1(O[C@@H]2CC(=O)[C@H]2F)O[C@H]1S | 53.6 ± 0.9 | -14.8 ± 0.8
CC(Br)C(F)=S.ClC1C=NO1 | C/C(Br)=C(/F)SN1CC(Cl)O1 | 33.2 ± 0.8 | -3.5 ± 0.8
CNC(=N)OO.OCC(=S)CO | C/N=C(\NSC(CO)CO)OO | 41.0 ± 0.8 | -4.6 ± 0.8
CSC(C)S.Nc1ccnoc1=O | CS[C@@H](C)S[C@]1(N)C=CNOC1=O | 33.0 ± 0.9 | +4.5 ± 0.9
C=C/C=C\Cl.CP1=CC=1[SiH3] | CP1=CC=1[SiH2]C/C=C\CCl | 35.5 ± 0.8 | -30.3 ± 0.7